[R]C1=CC1 with methylborane: computed barriers against R (electronic energies, gas phase; relative to separate molecules; lowest routes found; from a machine-learned potential, ±0.5 kcal/mol)

R = methoxy: BC.COC1=CC1 → CB/C=C(\C)OC

| R | barrier relative to R = H (kcal/mol) | reaction energy (kcal/mol) |
|---|---|---|
| H | 0.0 | -72.3 |
| trifluoromethoxy | +0.1 | -78.7 |
| fluoromethyl | +0.7 | -71.7 |
| dimethylphosphino | +1.2 | -67.8 |
| methoxy | +1.5 | -80.0 |
| aminomethyl | +2.0 | -70.7 |
(R = H: 13.8 kcal/mol)